Isomers by computed energy, eV (electronic energies, gas phase; best shapes found; from a machine-learned potential, ±0.02 eV)

| isomer | energy |
|---|---|
| CC(C)C(O)C(=O)CCC#N | 0.00 |
| CC(C)/C(O)=C(\O)CCC#N | 0.59 |
| CC(C)[C@@H]1O[C@]1(O)CCC#N | 0.80 |
| CC(C)[C@@H](O)C(=O)[C@@H]1CC1=N | 1.79 |

| isomer | energy |
|---|---|
| C/C=N/C1CN(C)SCO1 | 0.00 |
| C/C=N/C(/C=N/C)OCS | 0.15 |
| C/C=N/C(=C\NC)OCS | 0.21 |
| C=N[C@@H]1[C@@H](OCS)N1CC | 1.04 |

| isomer | energy |
|---|---|
| CC(O)C(=O)Cl | 0.00 |
| CC(=O)C(O)Cl | 0.12 |
| C/C(O)=C(\O)Cl | 0.68 |
| C=C(O)C(O)Cl | 0.69 |
| C[C@@]1(O)O[C@H]1Cl | 1.04 |

| isomer | energy |
|---|---|
| C/C=C1/[BH2-]C=[N+]([SiH3])C1 | 0.00 |
| C/C=C1\C[N+]2([SiH3])[BH2-]C12 | 0.30 |
| BC1/C(=C/C)CN1[SiH3] | 0.88 |

| isomer | energy |
|---|---|
| C[C@@H](N)[C@]1(C)CCN[SiH2]O1 | 0.00 |
| C=C[C@](C)(O[SiH2]N)[C@@H](C)N | 0.34 |
| C=N[SiH2]OC(C)(C)C(C)N | 0.81 |

| isomer | energy |
|---|---|
| CC(=O)C(C)(O)F | 0.00 |
| CC(=O)C(O)CF | 0.50 |
| CC(=O)C(F)CO | 0.58 |
| C/C(O)=C(\O)CF | 1.03 |
| C=C(O)C(O)CF | 1.11 |
| C[C@@]1(O)O[C@@H]1CF | 1.33 |